Calculated reaction energies (gas phase, electronic energies; relative to separate molecules; from a machine-learned potential, ±4 kJ/mol)

{"reactant": "O=S(=O)(Cl)COc1ccccc1.S", "reactions_kj_mol": [{"product": "O=S(O)(S)(Cl)COc1ccccc1", "reaction_energy": 181, "type": "addition"}]}